Substituent effects on [R]C(=O)C=CCO (loss of formaldehyde), calculated (gas phase, no zero-point energy; products apart; closed-shell steps only; lowest routes found; from a machine-learned potential)

R = 4-cyanophenyl: N#Cc1ccc(C(=O)/C=C/CO)cc1 → C=CC(=O)c1ccc(C#N)cc1.C=O

| R | barrier (kJ/mol) | reaction energy (kJ/mol) |
|---|---|---|
| difluoromethyl | 403 ± 3 | 86 ± 3 |
| cyclopropyl | 396 ± 2 | 86 ± 2 |
| 4-methylphenyl | 394 ± 2 | 87 ± 2 |
| trimethylsilyl | 396 ± 3 | 87 ± 3 |
| dimethylphosphino | 397 ± 3 | 92 ± 3 |
| 2-thienyl | 395 ± 3 | 87 ± 3 |
| H | 410 ± 1 | 77 ± 1 |
| hydroxymethyl | 402 ± 2 | 87 ± 1 |
| ethynyl | 399 ± 1 | 85 ± 1 |
| dihydroxyboryl | 399 ± 3 | 86 ± 3 |
| carbamoyl | 403 ± 3 | 87 ± 3 |
| vinyl | 397 ± 1 | 87 ± 1 |
| bromo | 406 ± 2 | 87 ± 2 |
| acetamido | 416 ± 3 | 84 ± 3 |
| propynyl | 399 ± 2 | 84 ± 2 |
| 4-cyanophenyl | 401 ± 4 | 88 ± 4 |
| 4-pyridyl | 399 ± 4 | 88 ± 4 |
| fluoromethyl | 398 ± 2 | 83 ± 2 |
| acetyl | 403 ± 2 | 84 ± 2 |
| acetoxy | 402 ± 2 | 87 ± 2 |
| trifluoromethyl | 408 ± 3 | 88 ± 3 |